Easiest reactions found, calculated (electronic energies, gas phase; reactants and products apart; closed-shell steps only)

{
  "reactant": "CC1SCC1=C=C1OP1",
  "reactions_kcal_mol": [
    {
      "product": "CC1SCC1=C=C=[PH+][O-]",
      "barrier": 31,
      "reaction_energy": -10,
      "error": 2,
      "type": "ring opening"
    },
    {
      "product": "C=CSCC#CC1OP1",
      "barrier": 47,
      "reaction_energy": 1,
      "error": 1
    },
    {
      "product": "CC1SC/C1=[C-]/C1=P[OH+]1",
      "barrier": 57,
      "reaction_energy": 37,
      "error": 2,
      "type": "[1,2] hydrogen shift"
    },
    {
      "product": "C=C(/C=C1/OP1)C(C)=S",
      "barrier": 64,
      "reaction_energy": -18,
      "error": 2
    }
  ]
}
{
  "reactant": "C1=COCCC1.CN(N)C=C=S",
  "reactions_kcal_mol": [
    {
      "product": "C/[N+](N)=C/[C@]1([S-])[C@H]2CCCO[C@H]21",
      "barrier": 12,
      "reaction_energy": -8,
      "error": 1,
      "type": "[2+1] cycloaddition"
    },
    {
      "product": "NN(C=C=S)CC1CCCCO1",
      "barrier": 95,
      "reaction_energy": -22,
      "error": 1,
      "type": "addition"
    }
  ]
}
{
  "reactant": "O=C(O)/C=C/C(F)F",
  "reactions_kcal_mol": [
    {
      "product": "O=C1OC1CC(F)F",
      "barrier": 76,
      "reaction_energy": 26,
      "error": 1
    },
    {
      "product": "OC(O)=C=CC(F)F",
      "barrier": 78,
      "reaction_energy": 43,
      "error": 1,
      "type": "[1,3] hydrogen shift"
    },
    {
      "product": "OC(O)=CC=C(F)F",
      "barrier": 82,
      "reaction_energy": 25,
      "error": 1,
      "type": "[1,5] hydrogen shift"
    },
    {
      "product": "O.O=C=C=CC(F)F",
      "barrier": 84,
      "reaction_energy": 55,
      "error": 1,
      "type": "loss of water"
    }
  ]
}
{
  "reactant": "Br[C@H]1C[C@H]1Br",
  "reactions_kcal_mol": [
    {
      "product": "Br/C=C\\CBr",
      "barrier": 49,
      "reaction_energy": -11,
      "error": 2
    },
    {
      "product": "C/C(Br)=C/Br",
      "barrier": 70,
      "reaction_energy": -12,
      "error": 1
    },
    {
      "product": "C=C(Br)CBr",
      "barrier": 71,
      "reaction_energy": -11,
      "error": 1
    },
    {
      "product": "Br.BrC1C=C1",
      "barrier": 78,
      "reaction_energy": 37,
      "error": 1,
      "type": "loss of hydrogen bromide"
    },
    {
      "product": "Br.BrC1=CC1",
      "barrier": 95,
      "reaction_energy": 43,
      "error": 1,
      "type": "loss of hydrogen bromide"
    }
  ]
}